Calculated reaction path (gas phase, electronic energies; from a machine-learned potential, ±0.5 kcal/mol)

N#CNCC1CN1 → C=C1CN1.N=C=N

Reactant (Å):
N 1.446 1.600 2.780
C 0.673 1.612 1.912
N -0.174 1.668 0.870
C 0.258 0.945 -0.334
C 0.212 -0.542 -0.151
C -0.287 -1.415 -1.230
N -1.157 -1.075 -0.089
H -1.122 1.430 1.133
H 1.261 1.285 -0.583
H -0.417 1.234 -1.138
H 0.939 -0.958 0.537
H 0.103 -2.420 -1.295
H -0.591 -0.973 -2.169
H -1.192 -1.858 0.552

Transition state (Å), 67.0 kcal/mol above it:
N 1.185 0.191 1.875
C 0.801 1.303 1.635
N 0.351 2.279 0.969
C -0.379 0.930 -0.737
C -0.151 -0.369 -0.319
C 0.183 -1.662 -0.919
N -1.105 -1.448 -0.182
H -0.505 2.673 1.345
H 0.345 1.446 -1.347
H -1.352 1.381 -0.615
H 0.597 -0.255 0.777
H 0.939 -2.270 -0.441
H 0.063 -1.802 -1.983
H -1.020 -1.869 0.738

Product (Å), at +26.7 kcal/mol:
N 0.376 0.593 1.414
C 0.694 1.440 2.236
N 1.150 2.163 3.110
C -0.787 0.493 -1.831
C -0.512 -0.681 -1.283
C 0.375 -1.787 -0.999
N -0.992 -1.638 -0.391
H 0.506 2.666 3.703
H -0.107 0.929 -2.545
H -1.711 1.004 -1.607
H 0.207 0.887 0.457
H 1.229 -1.590 -0.363
H 0.465 -2.619 -1.681
H -0.942 -1.326 0.573

Bond lengths, start to saddle to product (Å; atoms in order): N3–C4 1.47, 2.29, 5.56; C5–H11 1.08, 1.33, 2.45; N1–H11 3.44, 1.32, 1.02